Calculated start, saddle point and product (gas phase, no zero-point energy; from a machine-learned potential, ±1.3 kJ/mol)

COC1CC=CC1 → C1=CCC=C1.CO (loss of methanol)

17
reactant, positions in Å
C -1.588 -1.727 -0.486
O -0.795 -0.652 -0.929
C 0.358 -0.453 -0.126
C 1.273 0.512 -0.892
C 1.016 1.841 -0.240
C 0.328 1.711 0.894
C 0.007 0.271 1.190
H -1.034 -2.670 -0.533
H -1.943 -1.584 0.538
H -2.448 -1.786 -1.148
H 0.833 -1.422 0.054
H 1.021 0.488 -1.952
H 2.323 0.225 -0.794
H 1.377 2.777 -0.642
H 0.045 2.524 1.547
H -1.039 0.117 1.452
H 0.608 -0.101 2.024

17
transition state, 277 kJ/mol above the reactant
C -1.573 -1.877 -0.468
O -1.041 -0.573 -0.644
C 0.563 -0.364 0.139
C 1.330 0.534 -0.802
C 1.097 1.909 -0.230
C 0.421 1.818 0.926
C 0.038 0.428 1.227
H -1.047 -2.575 -1.116
H -1.472 -2.202 0.573
H -2.628 -1.873 -0.736
H 0.835 -1.406 0.235
H 0.999 0.416 -1.834
H 2.388 0.258 -0.763
H 1.432 2.816 -0.707
H 0.137 2.658 1.544
H -1.104 0.066 0.378
H -0.033 0.039 2.233

17
product, 34 kJ/mol relative to the reactant
C -2.080 -1.093 -1.069
O -1.330 -0.010 -1.585
C 1.297 -0.691 0.839
C 1.736 0.195 -0.286
C 1.048 1.491 0.016
C 0.318 1.358 1.142
C 0.474 -0.005 1.657
H -2.486 -1.632 -1.920
H -1.459 -1.776 -0.485
H -2.912 -0.754 -0.448
H 1.599 -1.720 0.953
H 1.426 -0.205 -1.257
H 2.823 0.309 -0.320
H 1.140 2.379 -0.589
H -0.283 2.126 1.604
H -0.967 0.485 -0.846
H 0.001 -0.384 2.550

Changing bonds at start, saddle and product (Å; atoms numbered as listed): O2-C3 1.42, 1.80, 3.64; C7-H16 1.09, 1.47, 2.93; O2-H16 2.52, 1.21, 0.96